Calculated relative energies of isomers, kcal/mol (gas phase, no zero-point energy; best shapes found; ±0.4 kcal/mol)

isomer,energy
S=C/C=C1\CO1,0.0
OCC#CC=S,1.1
O=C1C/C1=C/S,3.1
COC#CC=S,14.1
SC=C=C1CO1,22.4

---

isomer,energy
CC/C=C(\C(=O)Cl)C(C)F,0.0
C=CC[C@H](C(=O)Cl)[C@@H](C)F,1.9
C[C@@H]1CC([C@@H](C)F)=C(Cl)O1,5.7
C=CC/C(=C(\O)Cl)C(C)F,18.1